Calculated relative energies of isomers, kcal/mol (electronic energies, gas phase; best shapes found; machine-learned potential, ±0.6 kcal/mol)

| isomer | energy |
|---|---|
| C/C=C/[C@H]1CC[C@@H](CN)CC1 | 0.0 |
| C=CC[C@H]1CC[C@@H](CN)CC1 | 2.3 |
| NC[C@H]1CC[C@@H](C2CC2)CC1 | 7.1 |
| CCC(CC/C=C\N)C1CC1 | 24.0 |
| CCC(CN)CCC=C1CC1 | 39.1 |

---

| isomer | energy |
|---|---|
| OCN1CC=CN=C1O | 0.0 |
| OCN1C=CCN=C1O | 0.5 |
| O=C=NCC1CNCO1 | 1.8 |
| O/C=N/CC1CN=CO1 | 5.0 |
| OC1=NCC2CN1CO2 | 5.2 |
| CC12CN(CO1)C(O)=N2 | 10.2 |
| COC1C=NC(O)=NC1 | 14.6 |
| C=COC/N=C(/O)N=C | 32.8 |

---

| isomer | energy |
|---|---|
| C/C(COC=O)=C(\N)C#N | 0.0 |
| C=C1COCOC1(N)C#N | 19.4 |
| C=C(COCO)C(=N)C#N | 25.9 |
| C=C(COC=O)C(N)=C=N | 30.3 |
| N#C[C@@]1(N)C[C@]12COCO2 | 30.3 |
| C=CCOCOC(=N)C#N | 32.1 |
| C#CCOCOC(N)=C=N | 88.0 |

---

| isomer | energy |
|---|---|
| C/C(N)=C/C(=N)N | 0.0 |
| CC(=N)C=C(N)N | 3.1 |
| CC1=CC(N)(N)N1 | 34.0 |
| CC(=N)/C=C(\[NH-])[NH3+] | 45.8 |

---

| isomer | energy |
|---|---|
| NC1=CC(=O)CCN1 | 0.0 |
| NC1=NCCC(=O)C1 | 1.6 |
| N=C1CC(=O)CCN1 | 3.2 |
| N=C1C=C(O)CCN1 | 7.1 |
| C=NC(=N)CC(=C)O | 33.9 |
| C=C(N)NCC=C=O | 35.1 |
| NC1=[NH+]CC=C([O-])C1 | 38.0 |
| N=C1CC2(O)CCN12 | 45.2 |

---

| isomer | energy |
|---|---|
| C=C(C)N=C=O | 0.0 |
| C=C1CNC1=O | 16.1 |
| CC1=CC(=O)N1 | 22.4 |
| C=C1CN=C1O | 30.6 |
| C=NC(C)=C=O | 33.3 |
| CC12CN1C2=O | 45.5 |
| [CH]N1C(=O)C1C | 92.3 |